Isomers by computed energy, eV (gas phase, electronic energies; best shapes found)

C=C1N=C(Cl)C1=C  0.00
C#CC(=C)C(=N)Cl  0.02 ± 0.02
C#CC(=C=N)CCl  0.54 ± 0.02
C#CC1=C(Cl)NC1  0.82 ± 0.02
C#CC1(C)N=C1Cl  1.19 ± 0.02
C#CC(=C)/C=N\Cl  1.26 ± 0.02

C[C@H]1CC[C@@]2(C)S[C@@H]12  0.00
C[C@H]1CCC(=S)[C@@H]1C  0.10 ± 0.02
CC1=C(S)C(C)CC1  0.14 ± 0.02
CC1=CC[C@H](C)[C@@H]1S  0.25 ± 0.02
C=C1CC[C@H](C)[C@@H]1S  0.43 ± 0.02

C=CSC(=O)C(C)(CN)NS  0.00
C=CS[C@]1(O)SN[C@@]1(C)CN  0.84 ± 0.03
C=CS[C@]1(O)N(S)[C@@]1(C)CN  1.31 ± 0.03

C=C(P)C(=C)Cl  0.00
Cl[C@@]12C[C@@H](C1)P2  0.54 ± 0.02
CC1(Cl)CC1=P  0.59 ± 0.02
C=C1CC1(P)Cl  0.87 ± 0.02
P[C@@]12C[C@@]1(Cl)C2  1.11 ± 0.02
PC1=C(CCl)C1  1.24 ± 0.02

C/C=C1/SC1(C)C#N  0.00
CC#CC(C)(S)C#N  0.50 ± 0.02
CC#CC1(C)SC1=N  1.06 ± 0.02
C=C=C1C(=N)C1(C)S  2.25 ± 0.02

C/C(Cl)=C(/N)CC#N  0.00
C=C(Cl)C1(N)CC1=N  1.89 ± 0.02
C=C([NH-])C(=[NH2+])C(=C)Cl  2.15 ± 0.09

COC(O)CCl  0.00
COC(Cl)CO  0.15 ± 0.02
COCC(O)Cl  0.22 ± 0.02

N=CNC(=S)C(=O)O  0.00
O=C1ONCNC1=S  1.89 ± 0.02
O=C1ONCN=C1S  2.03 ± 0.03
OC12ON1CNC2=S  2.26 ± 0.02
C=NOC(=O)C(=N)S  2.26 ± 0.02
O=C1O[NH2+]CN=C1[S-]  3.66 ± 0.03

C/C=C(\F)C(C)[SiH2]OC  0.00
CC(=O)[C@](C)(F)[C@H](C)[SiH3]  0.47 ± 0.03
CO/C(C)=C(/F)C(C)[SiH3]  1.70 ± 0.03
C/C=C(/F)C(C)([SiH3])OC  2.05 ± 0.03
CO[C@H](C)[C@@]1(F)[SiH2][C@H]1C  2.38 ± 0.03

C=C(C)C(O)(CCC(C)=O)OC  0.00
CO[C@]1(C2CC2)CC[C@@](C)(O)O1  0.05 ± 0.02
COC(O)(CCC(C)=O)C1CC1  0.19 ± 0.02